Calculated reactions, lowest barriers found (electronic energies, gas phase; reactants and products apart; closed-shell steps only; ±4 kJ/mol)

reaction, barrier, reaction energy (kJ/mol)
CC1NC(=O)S1.CSc1cc(C)no1 -> CSC1=C[C@](C)(OC2=N[C@@H](C)S2)NO1 | 140 | 124
CC1NC(=O)S1.CSc1cc(C)no1 -> CC1N=C(O)S1.CSc1cc(C)no1 | 205 | 70
CC1NC(=O)S1.CSc1cc(C)no1 -> C.CSc1cc(N2C(=O)SC2C)no1 | 471 | -10
C=C(C)[C@H](C=N)C[C@@H](C)O -> C[C@H]1CO[C@H](C)C[C@H]1C=N | 297 | -48
C=C(C)[C@H](C=N)C[C@@H](C)O -> C.C=C(C)C(C=N)CC=O | 381 | 49
C=C(C)[C@H](C=N)C[C@@H](C)O -> C=C(C)C(C)C=N.CC=O | 383 | 53
CN/N=C(/C(F)=C=O)P(C)C -> CNN1[C@@]2(F)C(=O)[C@@]12P(C)C | 223 | 146
CN/N=C(/C(F)=C=O)P(C)C -> C=N.CP(C)C(=N)C(F)=C=O | 388 | -2
C[BH2-]/[O+]=C(/F)Cc1ccc(N)cc1 -> CBOC(F)Cc1ccc(N)cc1 | 55 | -156